Calculated reaction path (gas phase, no zero-point energy; ±0.5 kcal/mol)

FCC1(F)CCCO1 → F.FCC1=CCCO1 (loss of hydrogen fluoride)

16
reactant, positions in Å
F 0.458 1.084 -2.849
C 1.039 0.856 -1.626
C -0.010 0.615 -0.570
F -0.809 1.755 -0.500
C 0.553 0.340 0.829
C -0.259 -0.873 1.314
C -1.392 -0.943 0.298
O -0.799 -0.461 -0.913
H 1.630 1.730 -1.354
H 1.679 -0.023 -1.702
H 0.407 1.220 1.447
H 1.619 0.126 0.785
H 0.340 -1.779 1.263
H -0.621 -0.756 2.333
H -2.226 -0.299 0.576
H -1.756 -1.946 0.101

16
transition state, 51.5 kcal/mol above the reactant
F 0.387 0.839 -2.888
C 1.041 0.891 -1.691
C 0.279 0.194 -0.623
F -0.643 2.117 0.252
C 0.660 0.088 0.760
C -0.263 -1.007 1.287
C -1.427 -0.890 0.316
O -0.804 -0.406 -0.933
H 1.156 1.922 -1.366
H 2.015 0.407 -1.797
H 0.177 1.167 0.944
H 1.722 0.051 0.974
H 0.198 -1.993 1.235
H -0.589 -0.823 2.307
H -2.120 -0.101 0.594
H -1.938 -1.811 0.063

16
product, 14.1 kcal/mol relative to the reactant
F 0.404 1.686 -2.373
C 1.207 0.728 -1.776
C 0.476 0.062 -0.671
F -1.357 2.168 1.091
C 0.747 0.047 0.641
C -0.217 -0.895 1.315
C -1.247 -1.095 0.193
O -0.592 -0.694 -1.037
H 2.098 1.218 -1.389
H 1.482 0.002 -2.540
H -0.647 1.738 0.678
H 1.582 0.544 1.105
H 0.281 -1.825 1.595
H -0.680 -0.475 2.205
H -2.107 -0.441 0.330
H -1.578 -2.120 0.068

Changing bonds at start, saddle and product (Å; atoms numbered as listed): C3–F4 1.39, 2.30, 3.30; C5–H11 1.09, 1.20, 2.19; F4–H11 2.36, 1.43, 0.93


C#C/C=C(\F)Br → Br.C#CC#CF (loss of hydrogen bromide)

8
reactant, positions in Å
F -1.431 -1.115 -0.687
C -0.355 -0.504 -1.150
Br -0.092 -0.773 -2.976
C 0.028 0.570 2.193
C 0.212 0.405 1.013
C 0.450 0.226 -0.376
H -0.138 0.711 3.233
H 1.308 0.692 -0.835

8
transition state, 86.8 kcal/mol above the reactant
F -1.838 -1.495 -1.117
C -0.899 -0.764 -0.713
Br 0.423 -0.419 -2.942
C 0.636 0.980 2.198
C 0.267 0.480 1.164
C -0.090 -0.062 -0.068
H 0.944 1.412 3.118
H 0.540 0.079 -1.222

8
product, 42.2 kcal/mol relative to the reactant
F -2.721 -1.919 -0.509
C -1.806 -1.190 -0.012
Br 1.480 0.375 -2.553
C 0.941 0.985 1.409
C 0.052 0.289 0.979
C -0.945 -0.501 0.464
H 1.715 1.597 1.803
H 1.266 0.576 -1.165

Bond lengths, start to saddle to product (Å; atoms in order): C2–Br3 1.86, 2.61, 4.44; C6–H8 1.08, 1.32, 2.95; Br3–H8 2.95, 1.80, 1.42